[R]NC(=O)O (loss of carbon dioxide): computed barriers against R (electronic energies, gas phase; closed-shell steps only; lowest routes found; ±0.5 kcal/mol)

R = nitro: O=C(O)N[N+](=O)[O-] → N[N+](=O)[O-].O=C=O

barrier, kcal/mol
O=C(O)NO → NO.O=C=O: 41
O=C(O)NBr → NBr.O=C=O: 41
CC(=O)ONC(=O)O → CC(=O)ON.O=C=O: 41
CONC(=O)O → CON.O=C=O: 41
O=C(O)NCl → NCl.O=C=O: 42
CC(=O)NNC(=O)O → CC(=O)NN.O=C=O: 43
CN(C)NC(=O)O → CN(C)N.O=C=O: 43
O=C(O)NC1CC1 → NC1CC1.O=C=O: 43
CC(C)NC(=O)O → CC(C)N.O=C=O: 43
CNC(=O)O → CN.O=C=O: 43
O=C(O)NCCO → NCCO.O=C=O: 44
C#CCNC(=O)O → C#CCN.O=C=O: 44
O=C(O)N[N+](=O)[O-] → N[N+](=O)[O-].O=C=O: 44
O=C(O)NC1CCC1 → NC1CCC1.O=C=O: 44
CCNC(=O)O → CCN.O=C=O: 44
O=C(O)NCc1ccccc1 → NCc1ccccc1.O=C=O: 44
C=CCNC(=O)O → C=CCN.O=C=O: 44
NNC(=O)O → NN.O=C=O: 44
NCNC(=O)O → NCN.O=C=O: 44
CC(=O)CNC(=O)O → CC(=O)CN.O=C=O: 44
O=C(O)NOc1ccccc1 → NOc1ccccc1.O=C=O: 44
O=C(O)NS → NS.O=C=O: 44
CSNC(=O)O → CSN.O=C=O: 45
COc1ccc(NC(=O)O)cc1 → COc1ccc(N)cc1.O=C=O: 45
O=C(O)NOC(F)(F)F → NOC(F)(F)F.O=C=O: 45
Cc1ccc(NC(=O)O)cc1 → Cc1ccc(N)cc1.O=C=O: 45
C=C(C)NC(=O)O → C=C(C)N.O=C=O: 46
O=C(O)NC1CO1 → NC1CO1.O=C=O: 46
O=C(O)NC(F)(F)F → NC(F)(F)F.O=C=O: 46
O=C(O)Nc1ccc(Cl)cc1 → Nc1ccc(Cl)cc1.O=C=O: 46
COCNC(=O)O → COCN.O=C=O: 46
O=C(O)NCO → NCO.O=C=O: 47
C#CNC(=O)O → C#CN.O=C=O: 47
CP(C)NC(=O)O → CP(C)N.O=C=O: 47
O=C(O)Nc1cccs1 → Nc1cccs1.O=C=O: 47
N#CCNC(=O)O → N#CCN.O=C=O: 48
O=C(O)Nc1ccncc1 → Nc1ccncc1.O=C=O: 48
N#CNC(=O)O → N#CN.O=C=O: 48
O=C(O)NC(F)F → NC(F)F.O=C=O: 49
O=C(O)NCF → NCF.O=C=O: 49
O=C(O)N[SiH3] → N[SiH3].O=C=O: 49
CC(=O)NC(=O)O → CC(N)=O.O=C=O: 53
O=C(O)NB(O)O → NB(O)O.O=C=O: 54